Computed reactions, easiest found (gas phase, no zero-point energy; reactants and products apart; closed-shell steps only)

{
  "reactant": "SSCC1CC1",
  "reactions_kcal_mol": [
    {
      "product": "C1CC1.C=S=S",
      "barrier": 66.1,
      "reaction_energy": 32.3,
      "error": 0.5
    },
    {
      "product": "C/C=C/CSS",
      "barrier": 69.0,
      "reaction_energy": -8.3,
      "error": 2.1
    },
    {
      "product": "SCSC1CC1",
      "barrier": 90.3,
      "reaction_energy": 6.9,
      "error": 0.4
    }
  ]
}

---

{
  "reactant": "C#CC#CC.CNCC1CN1",
  "reactions_kcal_mol": [
    {
      "product": "CC=C=C=C[C@@H]1N[C@@H]1CNC",
      "barrier": 80.1,
      "reaction_energy": -25.8,
      "error": 0.8,
      "type": "addition"
    }
  ]
}